Computed reactions, easiest found (gas phase, electronic energies; products apart)

N=C1CC1=C=O
→ N#CCC#CO: barrier 1.25 ± 0.02 eV; ΔE -0.41 ± 0.02 eV
→ N#CCC=C=O: barrier 2.38 ± 0.09 eV; ΔE -1.73 ± 0.02 eV
→ N=CC=C=C=O: barrier 2.46 ± 0.02 eV; ΔE -0.45 ± 0.02 eV
→ N=C=CC=C=O: barrier 2.47 ± 0.02 eV; ΔE -0.69 ± 0.02 eV

* * *

C/N=C(\CF)C(C)OC
→ C/C=C(/CF)NC.C=O: barrier 2.23 ± 0.03 eV; ΔE 0.51 ± 0.03 eV
→ CN/C(CF)=C(\C)OC: barrier 2.86 ± 0.03 eV; ΔE 0.14 ± 0.03 eV
→ C=NC(=C)C(C)OC.F: barrier 3.20 ± 0.03 eV; ΔE 0.38 ± 0.03 eV